Calculated reaction energies (gas phase, electronic energies; products apart; ±2 kJ/mol)

# C=N[C@@]1(CC)C[C@H]1Br
→ C=CC(Br)(CC)N=C: ΔE = -50 kJ/mol
→ CCC1=NCCC1Br: ΔE = -151 kJ/mol  ([1,3] shift of a group)
→ C/N=C1\CC1Br.C=C: ΔE = 156 kJ/mol  (loss of ethylene)
→ Br.C=NC1(CC)C=C1: ΔE = 172 kJ/mol  (loss of hydrogen bromide)